Calculated relative energies of isomers, eV (electronic energies, gas phase; best shapes found)

C=NC(O)/N=N\SC < C=NO/C=N\NSC < CS/N=N\C1ON1C
0.00, 1.24 ± 0.03, 1.76 ± 0.02

CCC1SCCCC1=O < CCC1=C(O)CCCS1 < CCCSC(=C=O)CC < C=CCC(O)C(=S)CC < C=CC/C(O)=C(\S)CC
0.00, 0.39 ± 0.03, 1.00 ± 0.03, 1.24 ± 0.03, 1.26 ± 0.03

CC/C(C)=N/CF < CC1(NCF)CC1 < [CH2-]/[NH+]=C(/C)CCF < CC1([NH2+]CF)[CH-]C1
0.00, 0.40 ± 0.02, 1.57 ± 0.02, 3.81 ± 0.02

CC[C@@]1(F)CC[C@@H](Cl)O1 < CCC(=O)CCC(F)Cl < CCC(O)(F)C/C=C/Cl < C/C=C(\F)CCC(O)Cl
0.00, 0.37 ± 0.03, 0.58 ± 0.03, 0.80 ± 0.03

CC(C)(C)[NH2+]CC(=O)O < CC(C)C[NH2+]CC(=O)O < CC(C)(C)[NH2+]C=C(O)O
0.00, 0.23 ± 0.03, 0.89 ± 0.03

C=NCCC1=NCSN1 < C=NCC/C(N=C)=[NH+]\[S-] < C=NCCC(N=C)N=S
0.00, 0.99 ± 0.03, 1.86 ± 0.09

C/C(=N/NC(C)F)C(N)N < C/C(F)=N\NC(C)C(N)N < C[C@@H](F)/N=N/[C@H](C)C(N)N
0.00, 0.21 ± 0.03, 0.33 ± 0.03

C[C@@H]1S[C@H]1C1=CCC=C1 < C=CCC#C/C(S)=C/C ≈ C=CCC#C[C@@H]1S[C@H]1C < C=CCC#CC(S)C=C < C[C@@H]1CC1=C=C1S[C@H]1C ≈ C[C@@H]1SC1=C=C1C[C@@H]1C < C=CCC#C[CH-]/[S+]=C\C
0.00, 1.61 ± 0.03, 1.61 ± 0.03, 1.92 ± 0.03, 2.46 ± 0.03, 2.46 ± 0.03, 2.93 ± 0.03

C=C(C(C)CC#N)N(C)CC < C=C=NC/C(=C\C)N(C)CC < C=C1[C@@H](C)[C@@]2(N(C)CC)CN12 < C=CN1CC1(C=C)N(C)CC
0.00, 1.40 ± 0.03, 1.81 ± 0.04, 1.85 ± 0.03

CC[C@@H]1C[C@H]2S[C@H]2O1 ≈ C=C(S)CC(=O)CC < CCC1CC(=S)CO1 < CCC1C=C(S)CO1 < C/C=C/CC(=S)CO < CCC1=[O+]CC([S-])C1 < CCC1C=C([S-])C[OH+]1
0.00, 0.00, 0.07 ± 0.02, 0.24 ± 0.02, 0.61 ± 0.03, 1.83 ± 0.03, 2.29 ± 0.02